Calculated reactions, lowest barriers found (gas phase, electronic energies; products apart; machine-learned potential)

product, barrier, reaction energy (eV)

C[C@]12CCOC(=S)[C@H]1CC2
C=C1CC/C=C(/S)OCC1	2.22 ± 0.03	+0.56 ± 0.03
C/C1=C/CO/C(S)=C\CC1	2.31 ± 0.03	+0.50 ± 0.03
C=C[C@]1(C)CC[C@@H]1C(=O)S	2.44 ± 0.03	+0.24 ± 0.03
C[C@@]1(CC=O)CC[C@@H]1C=S	3.07 ± 0.03	+0.66 ± 0.03
C=C[C@]1(C)CC[C@@H]1C(O)=S	3.30 ± 0.03	+0.28 ± 0.03
CC1(CCO)CCC1=C=S	3.34 ± 0.03	+1.18 ± 0.03
CCC1C(=S)OCC=C1C	4.36 ± 0.03	-0.14 ± 0.03
COC(Cl)(OC)SC
CCl.COC(=O)SC	2.28 ± 0.02	-0.70 ± 0.03  (loss of chloromethane)
CCl.COC(=S)OC	2.91 ± 0.03	+0.19 ± 0.02  (loss of chloromethane)
COC.CSC(=O)Cl	3.08 ± 0.02	-0.04 ± 0.02
COC.COC(=S)Cl	3.42 ± 0.02	+0.80 ± 0.02
COSC(C)(Cl)OC	3.72 ± 0.03	+0.46 ± 0.02
OC#CC1(O)CO1
O=C(C#CO)CO	1.38 ± 0.01	-1.04 ± 0.01
O=C=C=C(O)CO	1.62 ± 0.01	-1.72 ± 0.01
O=CC(O)C#CO	1.96 ± 0.09	-0.73 ± 0.01
O.O=C=C=C1CO1	2.12 ± 0.01	-0.07 ± 0.01  (loss of water)
OC(O)=C=C1CO1	2.65 ± 0.01	-0.12 ± 0.01  ([1,3] shift of a group)
O=CC(O)=C=CO	2.67 ± 0.02	-1.49 ± 0.01
O=C=CC1(O)CO1	2.69 ± 0.01	-1.45 ± 0.01
COC(O)=C=C=O	2.77 ± 0.01	-1.80 ± 0.01